Isomers, calculated energies in kcal/mol (gas phase, no zero-point energy; best shapes found; ±0.7 kcal/mol)

C/C(O)=C/C(=O)S(C)(=O)=O  0.0
CC(=O)/C=C(\O)S(C)(=O)=O  2.9
CC(=O)CC1(O)CS1(=O)=O  30.9
C=S(=O)(O)/C(O)=C/C(C)=O  48.8

---

CC(S)OCNC(=O)Cl  0.0
CC(OCN)SC(=O)Cl  7.8
C[C@H]1OCN[C@@](O)(Cl)S1  10.8
CC(S)OC/N=C(\O)Cl  19.6